Loss of hydrogen cyanide, calculated (electronic energies, gas phase; products apart; closed-shell steps only; ±0.6 kcal/mol)

(barrier, reaction energy; kcal/mol)
C=NOC(C)(C=S)C(=O)Cl | C#N.CC(O)(C=S)C(=O)Cl | 54.7 | -29.2
C=NCC(=O)C(O)CC | C#N.C=C(O)C(O)CC | 55.4 | 10.8
CC1=CNC1C=N | C#N.CC1=CNC1 | 54.6 | 11.8
CN(C=N)CCN=O | C#N.CNCCN=O | 66.7 | 17.2
N=C[C@@H]1[C@H]2C(=O)[C@@H]12 | C#N.O=C1C=CC1 | 39.7 | -13.2
C=NN(C#N)OCCN | C#N.N=C=NOCCN | 39.1 | -5.1
C=NC(C)/N=C/N | C#N.C/C=N/CN | 49.2 | 14.9
O=C1SOCO[SiH]1/C=N\O | C#N.O=C1SOCO[SiH]1O | 23.2 | -54.8
C=NC/C(CS)=C(\C)S | C#N.C=C(CS)C(C)S | 48.2 | 3.8